Ring closure (ring of 6), calculated barrier and reaction energy (gas phase, electronic energies; machine-learned potential, ±0.6 kcal/mol)

(barrier, reaction energy; kcal/mol)
- C=C/C(C)=C(/CF)C(=C)NO → CC1=CCCC(NO)=C1CF: 29.3, -20.4
- C=NC(O)=C=C=C(C)Cl → CC1(Cl)C#CC(O)=NC1: 28.7, +3.9
- CC(N)=C=C(C)/N=C\O → CC1=C=C(C)[NH2+]C(O)[N-]1: 49.3, +34.6
- C=C/C(C)=C\C(N)N → CC1=CC[NH2+]C(N)[CH-]1: 36.4, +32.3